Isomers by computed energy, kcal/mol (gas phase, electronic energies; best shapes found; ±0.6 kcal/mol)

CCC1C=NCC(=O)C1  0.0
CCC1C=NC=C(O)C1  6.9
C=C(O)C/N=C\C=C\C  24.4
CCC1=CN2CC2(O)C1  25.1
C=C(/C=N\CC=O)CC  26.1
CCC1[C]NCC(=O)C1  34.5

C=C=N/C(CC)=P/CC  0.0
C#C/N=C(/CC)PCC  8.2
C=C=NC1(PCC)CC1  8.8